Calculated relative energies of isomers, kJ/mol (gas phase, no zero-point energy; best shapes found; ±3 kJ/mol)

| isomer | energy |
|---|---|
| [O-][N+]1=C(Cl)CNC1 | 0 |
| C=NC/C(Cl)=N\O | 16 |
| O=NC1(CCl)CN1 | 88 |
| O=NC1(Cl)CNC1 | 103 |
| [O-]NC1(Cl)C=[NH+]C1 | 214 |

| isomer | energy |
|---|---|
| C=C(C)/N=C(/F)C(N)=O | 0 |
| CC1COC(=N)C(F)=N1 | 20 |
| CC1=COC(N)C(F)=N1 | 36 |
| CC1=NC(F)=C(N)OC1 | 58 |
| C=C1COC(N)C(F)=N1 | 62 |
| C=C1COC(N)=C(F)N1 | 101 |
| CC1=NC(F)=C([NH-])[OH+]C1 | 311 |

| isomer | energy |
|---|---|
| CO/C(=C(\C)S)C1OCSO1 | 0 |
| CO/C(=C/OCSO)C(C)=S | 19 |
| CO/C(=C\OSCO)C(C)=S | 19 |
| C=C(S)/C(=C/OCSO)OC | 39 |

| isomer | energy |
|---|---|
| CC1(N)CCC(=O)S1 | 0 |
| CCC(=O)SC(C)=N | 58 |
| CC(=N)CCC(=O)S | 62 |
| C/C(N)=C\CC(=O)S | 79 |
| CC1([S-])CCC(=O)[NH2+]1 | 137 |